Calculated reaction energies (gas phase, electronic energies; closed-shell steps only; from a machine-learned potential, ±0.8 kcal/mol)

reactant: C[C@@H](O)[C@](C)(O)C1=NOCC1
product: C/C=C(\N=O)[C@@](C)(O)[C@@H](C)O
reaction energy: 28.4 kcal/mol

reactant: C[C@@H](O)[C@](C)(O)C1=NOCC1
product: C=C[C@H](N=O)[C@@](C)(O)[C@@H](C)O
reaction energy: 31.9 kcal/mol